Calculated reactions, lowest barriers found (gas phase, no zero-point energy; products apart; machine-learned potential)

CC(=O)OCCS
→ CC1(O)OCCS1: ΔE 7.1 ± 0.5 kcal/mol, Ea = 41.2 ± 0.5 kcal/mol
→ CC(=O)SCCO: ΔE 4.5 ± 0.5 kcal/mol, Ea = 51.0 ± 0.5 kcal/mol
→ C=CS.CC(=O)O: ΔE 15.2 ± 0.5 kcal/mol, Ea = 51.7 ± 0.5 kcal/mol
→ C=COC(C)=O.S: ΔE 21.3 ± 0.5 kcal/mol, Ea = 75.2 ± 0.6 kcal/mol
→ C=C(O)OCCS: ΔE 27.1 ± 0.5 kcal/mol, Ea = 76.0 ± 0.5 kcal/mol
→ C=C=O.OCCS: ΔE 39.5 ± 0.5 kcal/mol, Ea = 77.1 ± 0.5 kcal/mol
→ C=S.COC(C)=O: ΔE 28.7 ± 0.5 kcal/mol, Ea = 86.8 ± 0.5 kcal/mol


CC(=O)OCCC(N)=O
→ C=CC(N)=O.CC(=O)O: ΔE 15.4 ± 0.6 kcal/mol, Ea = 45.6 ± 0.6 kcal/mol
→ CC(=O)OCCC(=N)O: ΔE 11.9 ± 0.6 kcal/mol, Ea = 46.3 ± 0.6 kcal/mol
→ CC1(O)OCC=C(N)O1: ΔE 29.2 ± 0.6 kcal/mol, Ea = 51.7 ± 0.7 kcal/mol
→ CC(=O)NC(=O)CCO: ΔE 7.7 ± 0.6 kcal/mol, Ea = 62.3 ± 0.6 kcal/mol
→ CC(=O)OC/C=C(/N)O: ΔE 16.0 ± 0.6 kcal/mol, Ea = 66.4 ± 0.6 kcal/mol
→ CC(=O)OC/C=C(\N)O: ΔE 21.9 ± 0.6 kcal/mol, Ea = 69.1 ± 0.6 kcal/mol
→ C=C(O)OCCC(N)=O: ΔE 24.7 ± 0.6 kcal/mol, Ea = 75.2 ± 0.6 kcal/mol
→ CC(=O)OCC=C=O.N: ΔE 37.5 ± 0.6 kcal/mol, Ea = 77.5 ± 0.6 kcal/mol
→ C=C=O.NC(=O)CCO: ΔE 38.1 ± 0.6 kcal/mol, Ea = 77.8 ± 0.6 kcal/mol
→ CCOC(C)=O.N=C=O: ΔE 15.5 ± 0.6 kcal/mol, Ea = 86.0 ± 0.6 kcal/mol


C=CCCCOC(C)=O
→ C=CCC=C.CC(=O)O: ΔE 15.8 ± 0.4 kcal/mol, Ea = 53.6 ± 0.4 kcal/mol
→ CC1(O)CC=CCCO1: ΔE 6.9 ± 0.4 kcal/mol, Ea = 55.4 ± 0.4 kcal/mol
→ C=CC.C=COC(C)=O: ΔE 23.7 ± 0.4 kcal/mol, Ea = 62.8 ± 0.4 kcal/mol
→ C=CCCCOC(=C)O: ΔE 26.0 ± 0.4 kcal/mol, Ea = 74.5 ± 0.4 kcal/mol
→ C=C=O.C=CCCCO: ΔE 40.8 ± 0.4 kcal/mol, Ea = 78.0 ± 0.4 kcal/mol
→ CC(=O)OC[C@H]1C[C@@H]1C: ΔE 4.0 ± 0.4 kcal/mol, Ea = 80.9 ± 0.4 kcal/mol
→ C=C[C@H]1CCO[C@]1(C)O: ΔE 6.6 ± 0.4 kcal/mol, Ea = 83.7 ± 0.4 kcal/mol
→ CC(=O)OCC1CCC1: ΔE 3.5 ± 0.4 kcal/mol, Ea = 94.4 ± 0.4 kcal/mol
→ C=CCCC=O.C[C]O: ΔE 81.1 ± 0.4 kcal/mol, Ea = 106.2 ± 0.4 kcal/mol
→ C=CCCCOC.[C-]#[O+]: ΔE 29.1 ± 0.4 kcal/mol, Ea = 110.1 ± 0.4 kcal/mol


CC(=O)OCCCl
→ C=CCl.CC(=O)O: ΔE 15.8 ± 0.5 kcal/mol, Ea = 54.3 ± 0.5 kcal/mol
→ C=COC(C)=O.Cl: ΔE 18.0 ± 0.5 kcal/mol, Ea = 66.4 ± 0.5 kcal/mol
→ CC1(Cl)OCCO1: ΔE 12.7 ± 0.5 kcal/mol, Ea = 68.9 ± 0.5 kcal/mol
→ CC(=O)OC(C)Cl: ΔE -3.3 ± 0.5 kcal/mol, Ea = 73.7 ± 0.5 kcal/mol
→ C=C(O)OCCCl: ΔE 26.5 ± 0.5 kcal/mol, Ea = 74.4 ± 0.5 kcal/mol
→ C=C=O.OCCCl: ΔE 38.9 ± 0.5 kcal/mol, Ea = 76.5 ± 0.5 kcal/mol
→ C1CO1.CC(=O)Cl: ΔE 43.2 ± 0.5 kcal/mol, Ea = 82.1 ± 0.5 kcal/mol
→ C[C]O.O=CCCl: ΔE 83.5 ± 0.5 kcal/mol, Ea = 105.8 ± 0.5 kcal/mol


COCCCOC(C)=O
→ C=CCOC.CC(=O)O: ΔE 16.9 ± 0.4 kcal/mol, Ea = 54.0 ± 0.4 kcal/mol
→ C=CCOC(C)=O.CO: ΔE 18.2 ± 0.4 kcal/mol, Ea = 72.4 ± 0.4 kcal/mol
→ C=C(O)OCCCOC: ΔE 26.1 ± 0.4 kcal/mol, Ea = 74.3 ± 0.4 kcal/mol
→ C=C=O.COCCCO: ΔE 40.9 ± 0.4 kcal/mol, Ea = 77.4 ± 0.4 kcal/mol
→ CCCOCOC(C)=O: ΔE -5.2 ± 0.4 kcal/mol, Ea = 82.2 ± 0.4 kcal/mol
→ CC(=O)COCCCO: ΔE 9.5 ± 0.4 kcal/mol, Ea = 86.7 ± 0.4 kcal/mol
→ C=O.CCCOC(C)=O: ΔE 8.9 ± 0.4 kcal/mol, Ea = 89.9 ± 2.0 kcal/mol
→ C.CC(=O)OCCC=O: ΔE -0.8 ± 0.4 kcal/mol, Ea = 91.2 ± 2.0 kcal/mol
→ COC(CCO)C(C)=O: ΔE 12.1 ± 0.4 kcal/mol, Ea = 93.4 ± 0.4 kcal/mol
→ C=O.COCCC(C)=O: ΔE 31.6 ± 0.4 kcal/mol, Ea = 96.6 ± 0.4 kcal/mol
→ COCCC=O.C[C]O: ΔE 81.5 ± 0.4 kcal/mol, Ea = 108.2 ± 0.4 kcal/mol
→ COCCCOC.[C-]#[O+]: ΔE 28.9 ± 0.4 kcal/mol, Ea = 111.7 ± 0.4 kcal/mol


CC(=O)OCCB(O)O
→ C=C.CC(=O)OB(O)O: ΔE -7.8 ± 0.6 kcal/mol, Ea = 30.0 ± 0.6 kcal/mol
→ C=CB(O)O.CC(=O)O: ΔE 15.2 ± 0.6 kcal/mol, Ea = 48.2 ± 0.6 kcal/mol
→ CC(=O)OB(O)CCO: ΔE 6.6 ± 0.6 kcal/mol, Ea = 54.6 ± 0.6 kcal/mol
→ C=C(O)OCCB(O)O: ΔE 28.4 ± 0.6 kcal/mol, Ea = 73.4 ± 0.6 kcal/mol
→ C=C=O.OCCB(O)O: ΔE 40.9 ± 0.6 kcal/mol, Ea = 79.1 ± 0.6 kcal/mol